Calculated barriers (electronic energies, gas phase; ±0.03 eV)

From C=C(C)S[C@]1(Cl)O[C@H]1F

| product | barrier (eV) | kind |
|---|---|---|
| C=C(C)SC(F)(Cl)C=O | 1.53 |  |
| CC(=S)CC(F)C(=O)Cl | 1.54 |  |
| C=C(C)SC(F)C(=O)Cl | 1.79 |  |
| C=C(C)SC(=O)C(F)Cl | 2.22 |  |

---

From NO[C@H]1C[C@]1(O)C(=O)CBr

| product | barrier (eV) | kind |
|---|---|---|
| N.O=CCC(=O)C(=O)CBr | 1.24 | loss of ammonia |